[1,4] shift of a group: 7 computed examples (electronic energies, gas phase; closed-shell steps only; ±0.6 kcal/mol)

(reaction energy; kcal/mol)
- C=CN(O)/C(C)=N\SC → C=C[N-]/C(C)=N\[S+](C)O: -20.1
- CC1=CSC(Cl)SN1 → C/C([NH-])=C/[S+]1SC1Cl: 30.1
- C=C(NOC)C(=O)Br → CC/C([NH+]=O)=C(\[O-])Br: -16.9
- C=C(CO)N(C)NC → CC/C(CO)=[N+](/C)[NH-]: 6.4
- CC(C)CCCC(=O)N=[N+]=[N-] → CC(C)CCC/N=N\N=C=O: 17.3
- [N-]=[N+]=NC(=O)CCCCl → O=C=N/N=N\CCCCl: 18.7
- CCCCCN=[N+]=[N-] → C=N/N=N\CCCC: 19.9